Easiest reactions found, calculated (electronic energies, gas phase; reactants and products apart; closed-shell steps only; from a machine-learned potential)

# CSN(N)CF.C[C@H](S)[C@@H]1NS1

| product | reaction energy (kJ/mol) | barrier (kJ/mol) |
|---|---|---|
| CSNCF.C[C@H](SN)[C@@H]1NS1 | -59 ± 4 | 265 ± 9 |